Computed reactions and their energies (electronic energies, gas phase; products apart; closed-shell steps only; ±0.03 eV)

From CCC1(C(=O)F)PN1C

| product | reaction energy (eV) |
|---|---|
| C=NP/C(CC)=C(\O)F | 0.33 |
| CC[C@@]12N(C)P1[C@@]2(O)F | 1.16 |
| CCC12C(=O)P1N2C.F | 1.31 |
| CC[C@@]12[C@@H](F)OP1N2C | 0.03 |
| C=NP/C(CC)=C(/O)F | 0.57 |

From C[C@@H]1[C@@H](CCN)N1CCO

| product | reaction energy (eV) |
|---|---|
| C=C[C@@H]1[C@@H](C)N1CCO.N | 0.78 |
| CCC(CCN)/N=C\CO | -0.46 |
| C=CN1[C@H](C)[C@H]1CCN.O | 0.61 |
| C[C@H](CCCN)N1C[C@@H]1O | 0.07 |
| C=O.C[C@@H]1[C@@H](CCN)N1C | 1.12 |
| C=N.C[C@@H]1[C@@H](C)N1CCO | 1.14 |

From C=C1C([C]F)=C1CC

| product | reaction energy (eV) |
|---|---|
| C=C=C(C#CF)CC | -1.89 |

From C=NC(F)CO

| product | reaction energy (eV) |
|---|---|
| C/N=C\F.C=O | 0.75 |
| C/N=C/F.C=O | 0.79 |
| C=NCC=O.F | 0.42 |
| FC1COCN1 | -0.29 |
| CN1[C@@H](O)[C@@H]1F | 0.74 |
| C=NC(=C)F.O | 0.50 |
| C=NCF.C=O | 1.00 |